Computed barriers for different R in [R]COC(C)=O with silane (gas phase, electronic energies; reactants and products apart; lowest routes found; ±0.5 kcal/mol)

R = 2-oxopropyl: CC(=O)CCOC(C)=O.[SiH4] → CC(=O)CCO[SiH3].CC=O

R,barrier / kcal/mol,reaction energy / kcal/mol
2-oxopropyl,46,-11
H,46,-10
vinyl,46,-11
methyl,47,-10
2-hydroxyethyl,47,-11
mercapto,48,-11